Addition: 10 computed examples (gas phase, no zero-point energy; relative to separate molecules; closed-shell steps only; machine-learned potential, ±0.04 eV)

reaction energy in eV
ClC1=CCS[C]1.NC1=COC1O → O[C@@H]1OC=C1N[C@@H]1SCC=C1Cl: -2.39
NC/C(S)=C\F.S=C=C1NS1 → NCC(=S)[C@@H](F)C(=S)[C@@H]1NS1: -2.03
CC(=O)NCC(=O)Cl.CN → CNC(O)(Cl)CNC(C)=O: -0.51
CC(C)CC(=O)Cl.Oc1ccccc1 → CC(C)C[C@@](O)(Cl)[C@H]1C=CC=CC1=O: +0.54
C/C=C/ONC.N=NC1CNC1 → C=CC(ONC)N(N)C1CNC1: -0.74
C=CC(=C)C.O=C(Cl)COC(F)(F)F → CC(C)=CCC(OC(F)(F)F)C(=O)Cl: -1.10
C1=CCC=C1.COCC(=O)Cl → O=C(Cl)COCC1C=CCC1: -0.93
C=CC=C.Cc1ccc(CC(=O)Cl)cc1 → C=C=CC[C@@H]1C=C(CC(=O)Cl)C=C[C@H]1C: +1.07
F.N#Cc1ccc(CC(=O)Cl)cc1 → N#C[C@@H]1C=CC(CC(=O)Cl)=C[C@H]1F: +1.07
CC(=O)Cl.Oc1ccccc1 → O=C(Cl)CC1C=CCC=C1O: +0.44